Isomers, calculated energies in kcal/mol (electronic energies, gas phase; best shapes found; machine-learned potential)

CCC(=O)SCC=O < CCC(=O)O/C=C\S < CCC(=O)S/C=C\O
0.0, 4.1 ± 0.6, 5.0 ± 0.6

C[SiH2]Oc1ccccc1 < C[SiH2]C1C=CC=CC1=O < C[SiH]1OC12C=CCC=C2 < C[SiH-][OH+]c1ccccc1 < C[SiH2]OC1=C=CC=CC1
0.0, 36.5 ± 0.6, 45.5 ± 0.6, 65.8 ± 0.6, 76.3 ± 0.6

CC#C/C(C)=C(\C)O < CC#C[C@@]1(C)O[C@H]1C < C=C=C=C(C)C(C)O
0.0, 16.7 ± 0.3, 17.4 ± 0.3

CCCC1(CC)CCB(O)C1 < CCC[C@@]1(CC)CBO[C@H]1C < CCCC1(CC)CBOCC1 < CCC[C@]1(CC)[C@H](BO)[C@@H]1C < C=CC(CC)(CBO)CCC
0.0, 13.6 ± 0.8, 17.1 ± 0.8, 25.7 ± 0.8, 26.7 ± 0.8

C[SiH2]c1ccc(Cl)cc1 < C[Si@@H]1[C@@H]2C=C(Cl)C=C[C@@H]21 < C[SiH]=C1C=CC(Cl)C=C1 < Cl[C@H]1C=C[C@@]2(C=C1)C[SiH2]2 < C[SiH2]C1=CCC(Cl)=C=C1
0.0, 38.2 ± 0.7, 42.4 ± 0.7, 49.5 ± 0.7, 74.1 ± 0.7

CC1=CN=COC1C < C=C1C=NCOC1C < C=NCC(=C)C(C)=O < C=CC(=C)/C=N\CO < C=N[C@@H]1O[C@@H](C)C1=C
0.0, 9.1 ± 0.6, 13.1 ± 0.6, 26.7 ± 0.6, 34.5 ± 0.6

N=BCC=N < C=CB1NN1 < C1C2[NH+]3N[B-]123
0.0, 34.6 ± 0.4, 89.9 ± 0.4

C1C[C@H]2OCC[C@@H]2NO1 < C=C[C@@H]1NOCC[C@H]1O < C/C=C/NOCCC=O
0.0, 6.1 ± 0.6, 14.5 ± 0.6

C=C1C(=O)CCSC1C < C=C1C(O)=CCSC1C < C/C=C(\C)C(=O)CC=S < C/C=C(/C)C(=O)CC=S < C=C=C(O)CCSC=C
0.0, 6.9 ± 0.6, 14.2 ± 0.7, 17.3 ± 0.6, 46.2 ± 0.6

C=C(C)[SiH2]C < C=CC[SiH2]C < C[C@@H]1C[Si@H]1C < C[SiH]=C(C)C
0.0, 0.4 ± 0.3, 10.2 ± 0.3, 19.7 ± 0.3